Addition: 6 computed examples (electronic energies, gas phase; relative to separate molecules; closed-shell steps only)

(reaction energy, barrier; kJ/mol)
C=CC(=O)CO.SCNOCS → CC(SCONCS)C(=O)CO: -87 ± 4, 219 ± 9
C/C=C/S.NC(O)SNO → CC[C@@H](S)N[C@@H](O)SNO: -85 ± 3, 273 ± 3
O=C(F)C(O)Cl.S=C(Cl)C1=CC1 → O/C(Cl)=C(\F)O[C@@H]1C[C@H]1C(=S)Cl: -58 ± 4, 162 ± 4
C=C=C=C(C)S.CP1COC1O → C=C=C[C@@](C)(S)O[C@@H]1OCP1C: -87 ± 4, 191 ± 4
N#CCOC#N.S=C1CN=CS1 → N#CCOC(=N)Sc1cncs1: -163 ± 4, 58 ± 4
C/C(=C/S)CCl.CC(Cl)=C1CC1 → C[C@](C=S)(CCl)[C@](C)(Cl)C1CC1: -120 ± 4, 87 ± 4